Calculated reaction energies (electronic energies, gas phase; products apart; from a machine-learned potential, ±0.4 kcal/mol)

**C=CC(=N)SC**
- CSC1=CCN1: ΔE +22.6 kcal/mol
- C=S.CC=C=N: ΔE +39.5 kcal/mol
- C=CC#N.CS: ΔE +11.2 kcal/mol
- CSCC=C=N: ΔE +13.2 kcal/mol
- C=C=C(N)SC: ΔE +21.9 kcal/mol
- C=C=C=N.CS: ΔE +50.9 kcal/mol
- CCC1SC1=N: ΔE +4.4 kcal/mol
- N=C1CCCS1: ΔE -19.7 kcal/mol